[R]C(C)C(=O)[O-] (dissociation): computed barriers against R (gas phase, no zero-point energy; products in contact; closed-shell steps only; lowest routes found)

R = 4-(trifluoromethyl)phenyl: CC(C(=O)[O-])c1ccc(C(F)(F)F)cc1 → C[CH-]c1ccc(C(F)(F)F)cc1.O=C=O

| R | barrier (kJ/mol) | reaction energy (kJ/mol) |
|---|---|---|
| fluoro | 313 ± 9 | +303 ± 9 |
| nitro | 73 ± 2 | +56 ± 2 |
| 4-cyanophenyl | 78 ± 4 | +73 ± 4 |
| isopropyl | 294 ± 9 | +287 ± 9 |
| 4-(trifluoromethyl)phenyl | 93 ± 5 | +91 ± 5 |